Calculated reactions, lowest barriers found (gas phase, electronic energies; reactants and products apart; closed-shell steps only)

OC1=CCC(O)OCS1
1. O=CC/C=C(/O)SCO; barrier 48.0 ± 0.6 kcal/mol, energy change 6.6 ± 0.6 kcal/mol
2. O=C=CCC(O)OCS; barrier 49.2 ± 0.6 kcal/mol, energy change 8.9 ± 0.6 kcal/mol
3. C=O.O=CCCC(O)=S; barrier 50.8 ± 0.6 kcal/mol, energy change 11.7 ± 0.6 kcal/mol
4. O=C1CCC(O)OCS1; barrier 52.8 ± 0.6 kcal/mol, energy change -15.9 ± 0.6 kcal/mol
5. OC(=S)[C@H]1CO[C@H](O)C1; barrier 63.4 ± 0.6 kcal/mol, energy change -15.6 ± 0.6 kcal/mol
6. C=CC(O)SCOC=O; barrier 66.3 ± 0.6 kcal/mol, energy change 3.0 ± 0.6 kcal/mol
7. O/C=C/C=C(/O)SCO; barrier 68.5 ± 0.6 kcal/mol, energy change 10.7 ± 0.6 kcal/mol
8. C/C=C(/O)SCOC=O; barrier 83.4 ± 0.6 kcal/mol, energy change -2.6 ± 0.6 kcal/mol

C=C(C)OCS.FC(CS)CCl
1. CC(C)(OCS)SCC(F)CCl; barrier 36.2 ± 0.8 kcal/mol, energy change -16.1 ± 0.8 kcal/mol
2. C[C@H](CSC[C@H](F)CCl)OCS; barrier 66.9 ± 0.9 kcal/mol, energy change -17.1 ± 0.8 kcal/mol

CC(C)C(N)CC=O
1. C=CO.CC(C)C=N; barrier 41.9 ± 0.6 kcal/mol, energy change 25.8 ± 0.6 kcal/mol
2. CC(C)[C@H]1C[C@H](O)N1; barrier 50.2 ± 0.6 kcal/mol, energy change 9.6 ± 0.6 kcal/mol
3. CC(C)C(=N)CCO; barrier 52.5 ± 0.6 kcal/mol, energy change -0.9 ± 0.6 kcal/mol
4. CC(C)/C=C/C=O.N; barrier 55.0 ± 0.6 kcal/mol, energy change 10.2 ± 0.6 kcal/mol
5. C=C(N)C(C)C.C=O; barrier 59.3 ± 0.6 kcal/mol, energy change 24.6 ± 0.6 kcal/mol
6. CC(C)C(N)/C=C/O; barrier 69.1 ± 0.6 kcal/mol, energy change 8.3 ± 0.6 kcal/mol
7. CC(C)C=N.CC=O; barrier 72.6 ± 2.1 kcal/mol, energy change 16.5 ± 0.6 kcal/mol
8. C[C@H]1C[C@@H](O)C[C@H]1N; barrier 77.3 ± 0.6 kcal/mol, energy change -5.9 ± 0.6 kcal/mol
9. C[C-](C)C([NH3+])CC=O; barrier 77.5 ± 0.6 kcal/mol, energy change 76.5 ± 0.6 kcal/mol
10. CC(C)C(C)N.[C-]#[O+]; barrier 82.6 ± 0.6 kcal/mol, energy change -1.1 ± 0.6 kcal/mol
11. CCC.N=CCC=O; barrier 102.7 ± 0.6 kcal/mol, energy change 19.3 ± 0.6 kcal/mol

CNP(C)C.O=C1CN=N1
1. CNP(C)OC1(C)CN=N1; barrier 55.2 ± 0.7 kcal/mol, energy change -29.5 ± 0.7 kcal/mol

C#C/C(F)=C\C.C=C=C/C=C/N
1. C#C[C@]1(F)C(=C)C=C[C@@H](N)[C@@H]1C; barrier 22.2 ± 0.8 kcal/mol, energy change -52.3 ± 0.8 kcal/mol
2. C#C[C@](F)(CC)[C@@H](C=N)C=C=C; barrier 34.4 ± 0.8 kcal/mol, energy change -20.4 ± 0.8 kcal/mol
3. C#C[C@](F)(CC)[C@H](C=N)C=C=C; barrier 39.9 ± 0.8 kcal/mol, energy change -19.5 ± 0.8 kcal/mol

NCCOc1ccccc1
1. C=CN.O=C1C=CC=CC1; barrier 61.7 ± 0.7 kcal/mol, energy change 29.7 ± 0.7 kcal/mol
2. C=COc1ccccc1.N; barrier 72.5 ± 0.7 kcal/mol, energy change 14.6 ± 0.7 kcal/mol
3. C1=CCC2(C=C1)NCCO2; barrier 90.8 ± 0.8 kcal/mol, energy change 21.1 ± 0.7 kcal/mol
4. C1=C[C@H]2NCCO[C@@H]2C=C1; barrier 93.3 ± 2.1 kcal/mol, energy change 23.3 ± 0.7 kcal/mol
5. N[C@H]1COC2=CCC=C[C@H]21; barrier 101.8 ± 2.1 kcal/mol, energy change 15.9 ± 0.7 kcal/mol
6. NCC=O.c1ccccc1; barrier 104.1 ± 0.8 kcal/mol, energy change 8.1 ± 0.7 kcal/mol
7. NCCOC1=CC=C=CC1; barrier 112.5 ± 0.7 kcal/mol, energy change 76.6 ± 0.7 kcal/mol